Calculated reactions and barriers (electronic energies, gas phase; products apart; ±0.016 eV)

CC[C@:1]12C=C[C@H:2](O1)[C:3]2=O>>CC[c:1]1cc[cH:2]o1.[O+]#[C-:3]
broken C1-C3, C2-C3
activation energy 0.32 eV, energy change -1.58 eV

CC[C@:1]12C=C[C@H:2]([O:3]1)[C:4]2=O>>CC[c:1]1cc[cH:2][o:3][c:4]1=O
broken C1-O3, C2-C4; formed O3-C4
activation energy 1.65 eV, energy change -2.23 eV